Computed reactant, transition state and product (electronic energies, gas phase; ±3 kJ/mol)

C/C(CN=N)=C(\N)CC=O → C=C(C)C(N)CC=O.N#N (loss of nitrogen)

Start (Å)
C -2.132 0.074 -0.241
C -0.690 -0.082 0.163
C -0.411 -0.728 1.481
N -0.410 -2.230 1.498
N -0.394 -2.835 0.420
C 0.300 0.339 -0.649
N 0.061 1.069 -1.812
C 1.761 0.222 -0.299
C 2.154 1.395 0.567
O 2.686 1.284 1.644
H -2.463 1.113 -0.174
H -2.778 -0.517 0.407
H -2.310 -0.262 -1.265
H 0.549 -0.448 1.915
H -1.169 -0.449 2.214
H -0.394 -2.164 -0.381
H 0.718 0.913 -2.559
H -0.891 1.076 -2.135
H 2.359 0.257 -1.214
H 1.994 -0.702 0.225
H 1.892 2.387 0.161

Saddle point (Å), 48 kJ/mol above the start
C -2.165 0.321 -0.045
C -0.742 0.065 0.370
C -0.483 -0.641 1.558
N -0.300 -2.440 0.974
N 0.037 -2.541 -0.149
C 0.254 0.127 -0.596
N 0.014 0.767 -1.830
C 1.719 0.111 -0.221
C 2.053 1.379 0.531
O 2.676 1.397 1.564
H -2.299 1.352 -0.377
H -2.845 0.146 0.785
H -2.472 -0.334 -0.866
H 0.496 -0.585 2.014
H -1.288 -0.743 2.272
H 0.113 -1.500 -0.665
H 0.630 0.460 -2.566
H -0.946 0.730 -2.137
H 2.326 0.075 -1.129
H 1.994 -0.741 0.396
H 1.664 2.307 0.081

Product (Å), -212 kJ/mol from the start
C -2.210 0.203 -0.128
C -0.795 0.058 0.352
C -0.518 -0.075 1.650
N -0.240 -3.635 1.102
N 0.087 -3.519 0.061
C 0.258 -0.003 -0.733
N 0.087 1.122 -1.664
C 1.691 0.030 -0.217
C 2.027 1.270 0.575
O 2.827 1.274 1.481
H -2.386 1.192 -0.553
H -2.913 0.063 0.690
H -2.436 -0.534 -0.903
H 0.486 -0.189 2.031
H -1.316 -0.073 2.379
H 0.116 -0.969 -1.239
H 0.713 1.005 -2.451
H -0.850 1.133 -2.045
H 2.365 0.012 -1.079
H 1.929 -0.844 0.388
H 1.510 2.191 0.268

Changing bonds at start, saddle and product (Å; atoms numbered as listed): C3-N4 1.50, 1.90, 3.61; N5-H16 1.04, 1.16, 2.86; C6-H16 2.61, 1.64, 1.10


COc1ccc(BCS)cc1 → COC1=C[C@@H]2SCB[C@H]2C=C1

Start (Å)
B 0.540 0.219 -2.536
C 1.883 -0.279 -3.145
C 0.169 0.010 -1.048
C -0.980 0.607 -0.519
C -1.358 0.453 0.812
C -0.569 -0.326 1.654
O -0.836 -0.548 2.964
C -1.974 0.095 3.508
C 0.584 -0.943 1.158
C 0.938 -0.773 -0.165
S 2.693 1.336 -2.793
H -0.209 0.818 -3.246
H 2.444 -1.084 -2.683
H 1.913 -0.375 -4.227
H -1.598 1.214 -1.169
H -2.253 0.935 1.172
H -2.003 -0.189 4.555
H -2.888 -0.237 3.013
H -1.888 1.179 3.426
H 1.177 -1.546 1.832
H 1.834 -1.264 -0.526
H 2.767 1.180 -1.466

Saddle point (Å), 299 kJ/mol above the start
B 0.496 0.110 -2.730
C 1.854 -0.585 -3.023
C 0.097 0.113 -1.206
C -1.154 0.542 -0.588
C -1.342 0.476 0.753
C -0.309 -0.089 1.575
O -0.419 -0.159 2.909
C -1.581 0.374 3.532
C 0.824 -0.670 1.031
C 1.025 -0.667 -0.351
S 2.816 0.471 -1.838
H -0.123 0.781 -3.498
H 1.947 -1.629 -2.723
H 2.267 -0.464 -4.020
H -1.883 1.042 -1.213
H -2.241 0.871 1.197
H -1.439 0.212 4.595
H -2.479 -0.146 3.199
H -1.673 1.441 3.334
H 1.483 -1.213 1.693
H 1.619 -1.459 -0.773
H 0.600 1.128 -1.286

Product (Å), 127 kJ/mol from the start
B 0.376 0.033 -2.729
C 1.839 -0.499 -2.926
C 0.057 0.178 -1.218
C -1.298 0.180 -0.585
C -1.385 0.046 0.749
C -0.173 -0.098 1.564
O -0.241 0.052 2.921
C -1.258 0.903 3.423
C 0.999 -0.449 1.007
C 1.001 -0.754 -0.459
S 2.611 -0.583 -1.276
H -0.346 0.327 -3.629
H 1.790 -1.501 -3.369
H 2.450 0.105 -3.597
H -2.187 0.321 -1.185
H -2.348 0.048 1.237
H -0.959 1.170 4.430
H -2.222 0.394 3.462
H -1.351 1.809 2.822
H 1.874 -0.612 1.621
H 0.665 -1.790 -0.610
H 0.496 1.198 -1.086

Bond lengths, start to saddle to product (Å; atoms in order): S11-H22 1.34, 2.38, 2.77; C3-H22 2.88, 1.13, 1.12; C10-S11 3.80, 2.59, 1.81


NC/C=C1/CCSC1 → C=CC1=CSCC1.N (loss of ammonia)

Start (Å)
N -2.051 -1.030 1.522
C -0.913 -1.715 0.895
C 0.270 -0.797 0.794
C 0.336 0.243 -0.040
C 1.512 1.171 -0.148
C 1.702 1.418 -1.638
S 0.025 1.694 -2.276
C -0.738 0.583 -1.044
H -2.821 -1.676 1.645
H -1.788 -0.714 2.447
H -1.232 -2.019 -0.105
H -0.615 -2.626 1.423
H 1.103 -0.977 1.465
H 1.277 2.121 0.337
H 2.400 0.749 0.322
H 2.301 2.300 -1.854
H 2.151 0.554 -2.125
H -1.121 -0.314 -1.528
H -1.576 1.097 -0.575

Saddle point (Å), 203 kJ/mol above the start
N -1.960 -0.677 1.179
C -0.793 -1.726 0.914
C 0.435 -0.965 0.797
C 0.463 0.040 -0.176
C 1.560 1.082 -0.214
C 1.615 1.601 -1.647
S -0.121 1.684 -2.174
C -0.512 0.306 -1.128
H -2.911 -1.007 1.047
H -1.838 -0.280 2.102
H -1.145 -2.207 -0.005
H -0.826 -2.432 1.738
H 1.200 -1.046 1.553
H 1.307 1.900 0.468
H 2.515 0.661 0.103
H 2.070 2.584 -1.734
H 2.142 0.895 -2.289
H -1.247 -0.408 -1.484
H -1.732 0.057 0.464

Product (Å), 25 kJ/mol from the start
N -2.993 -0.171 0.902
C -0.145 -2.109 0.981
C 0.658 -1.042 0.878
C 0.654 -0.058 -0.200
C 1.763 0.961 -0.318
C 1.692 1.524 -1.736
S -0.059 1.435 -2.232
C -0.329 0.134 -1.098
H -3.855 0.251 1.221
H -2.676 -0.787 1.639
H -0.885 -2.341 0.227
H -0.069 -2.775 1.827
H 1.400 -0.878 1.652
H 1.601 1.753 0.420
H 2.744 0.527 -0.124
H 2.032 2.554 -1.806
H 2.265 0.909 -2.428
H -1.270 -0.397 -1.130
H -2.306 0.570 0.842

Changing bonds at start, saddle and product (Å; atoms numbered as listed): N1-C2 1.47, 1.59, 3.44; C8-H19 1.09, 2.02, 2.80; N1-H19 3.02, 1.05, 1.01